Loss of formaldehyde, calculated (gas phase, electronic energies; products apart, ions in contact; closed-shell steps only; machine-learned potential)

reaction energy in kJ/mol
C[C@@H](S)[C@H](C)[SiH2]C=O | C=O.C[C@H]1S[SiH2][C@H]1C | -1 ± 2
C/C=[O+]/COC | C/C=[O+]/C.C=O | 22 ± 1
OC(S)=C=C1NOCS1 | C=O.O/C(S)=C1/NC1=S | 16 ± 3
CPC(CO)SCO | C=O.CPCSCO | 84 ± 2
COC/C(C)=C(/Cl)CS | C=C(C)C(Cl)CS.C=O | 34 ± 3
CCCN(C)C(=O)OC | C=O.CCCN(C)[C]O | 305 ± 3